Computed activation energies (gas phase, no zero-point energy; from a machine-learned potential)

reaction, barrier (kJ/mol)
O=C(C#CCl)N1CN1>>C=[NH+]/N=C(/[O-])C#CCl,172 ± 2
O=C(C#CCl)N1CN1>>C1=NN1.O=C=C=CCl,247 ± 2
OC[C@@](F)(Br)[C@@H](S)Br>>Br.OCC(F)(Br)C=S,177 ± 2
OC[C@@](F)(Br)[C@@H](S)Br>>OCC1(F)[SH+]C1Br.[Br-],194 ± 2
OC[C@@](F)(Br)[C@@H](S)Br>>Br.O/C=C(/F)C(S)Br,244 ± 2
OC[C@@](F)(Br)[C@@H](S)Br>>Br.OC/C(F)=C(\S)Br,253 ± 2
OC[C@@](F)(Br)[C@@H](S)Br>>F.OC/C(Br)=C(/S)Br,268 ± 2
OC[C@@](F)(Br)[C@@H](S)Br>>F.O/C=C(/Br)C(S)Br,309 ± 2
C=NOC(CCO)=C(C)C>>C#N.CC(C)C(=O)CCO,101 ± 3
C=NOC(CCO)=C(C)C>>C=NC(C)(C)C(=O)CCO,124 ± 9
C=NOC(CCO)=C(C)C>>C=NOC(=C)C(C)C.C=O,182 ± 3